Computed reactions and barriers (gas phase, electronic energies; machine-learned potential)

C[C@H]1CNS[C@@:1]2(C)N1[C@H:2]2C>>CC1CNS[C:1](C)=[N+]1[CH-:2]C
broken C1-C2
ΔE = 21.8 ± 0.7 kcal/mol   Ea = 46.1 ± 0.8 kcal/mol

C[C@@H]1N2[C@@H](C)[CH2:1][NH:2][S:3][C@]12C>>C[C@@H]1N([C@@H](C)[CH:1]=[NH:2])[C@]1(C)[SH:3]
broken C1-H4, N2-S3; formed S3-H4
ΔE = 1.4 ± 0.7 kcal/mol   Ea = 63.9 ± 2.1 kcal/mol

C[C@H]1CNS[C@:1]2([CH3:2])[C@H](C)[N:3]12>>C[C@H]1CNS[C:1](=[CH2:2])[C@H](C)[NH:3]1
broken C1-N3, C2-H4; formed N3-H4
ΔE = -8.5 ± 0.7 kcal/mol   Ea = 72.0 ± 0.7 kcal/mol